Easiest calculated reactions found for COCC=N, by partner (gas phase, electronic energies; reactants and products apart; closed-shell steps only; machine-learned potential)

| partner | products | barrier (kcal/mol) | reaction energy (kcal/mol) |
|---|---|---|---|
| formaldehyde oxide | COCC1NCOO1 | -7.1 ± 0.6 | -60.4 ± 0.6 |
| methylenetrimethylphosphorane | COC/C=N/P(C)(C)(C)C | 15.4 ± 0.7 | -7.8 ± 0.7 |
| phenol | COC[C@H](N)[C@H]1C=CC=CC1=O | 20.0 ± 0.9 | -2.7 ± 0.8 |
| hydrogen sulfide | COCC(N)S | 26.8 ± 0.4 | -18.9 ± 0.4 |
| hydroxylamine | COCC(N)NO | 37.2 ± 0.5 | -19.6 ± 0.5 |
| acetic acid | CO/C=C/NC(C)(O)O | 37.2 ± 0.6 | +4.4 ± 0.6 |
| hydrazine | COCC(N)NN | 38.9 ± 0.5 | -21.1 ± 0.5 |
| hydrogen cyanide | CO/C=C/NC=N | 41.3 ± 0.5 | -13.8 ± 0.5 |
| hydrogen bromide | C=N.COCBr | 58.4 ± 0.4 | +5.2 ± 0.5 |
| trimethylamine | CNC(COC)N(C)C | 71.1 ± 0.6 | -15.8 ± 0.6 |